Computed reactions, easiest found (electronic energies, gas phase; closed-shell steps only; ±0.5 kcal/mol)

N=C1CCC(=S)O1

| product | reaction energy (kcal/mol) | barrier (kcal/mol) |
|---|---|---|
| N#CCCC(O)=S | -2 | 59 |
| O=C1CCC(=S)N1 | -23 | 72 |
| N=C(O)CC=C=S | 20 | 72 |
| NC1=CCC(=S)O1 | 8 | 78 |
| NC(=O)CC=C=S | 9 | 85 |
| CCC(=S)OC#N | 24 | 106 |